Calculated reactions (gas phase, electronic energies; ±2 kJ/mol)

N/[N:1]=C/[CH:2]1C(=[O:4])[O:3]1 → N[n:1]1c[cH:2]c(=[O:3])[o:4]1 ([3,3] sigmatropic shift): broken C2–O3; formed N1–O4; barrier 121 kJ/mol

N/N=C/[CH:1]1[O:2][C:3]1=O → N/N=C/[CH:1]=[O:2].[O+]#[C-:3] (retro-[2+1] cycloaddition): broken C1–C3, O2–C3; barrier 129 kJ/mol

N/N=[CH:1]/[CH:2]1C(=[O:4])[O:3]1 → NN=[C:1]=[CH:2]C(=[O:3])[OH:4] (rearrangement): broken C1–H5, C2–O3; formed O4–H5; barrier 160 kJ/mol

O=C1[CH:2](/C=N/[NH2:1])[O:3]1 → O=C(/[CH:2]=C/N=[NH:1])[OH:3] (rearrangement): broken N1–H4, C2–O3; formed O3–H4; barrier 177 kJ/mol